Lowest calculated barriers found (gas phase, no zero-point energy; closed-shell steps only; from a machine-learned potential)

# O=C1[C@H](S)CC[C@@H]1c1ccc(F)cc1

| product | reaction energy (kcal/mol) | barrier (kcal/mol) | kind |
|---|---|---|---|
| O=C1[C@H]2CC[C@@H]1[C@H]1C=CC(F)=C[C@@H]1S2 | 26.1 ± 1.0 | 70.9 ± 2.3 |  |
| O=CC(CCC=S)c1ccc(F)cc1 | 22.8 ± 1.0 | 71.8 ± 2.2 |  |
| O=C1[C@H]2CC[C@@H]1[C@@H]1C=CC(F)=C[C@H]1S2 | 21.9 ± 1.0 | 75.3 ± 2.2 |  |